Calculated reactions and barriers (electronic energies, gas phase; products apart; closed-shell steps only)

CS[C@:1]12CO[C@H:2]1[O:3]2 → CS[C:1]CO[CH:2]=[O:3] (rearrangement): broken C1–C2, C1–O3; barrier 114 ± 2 kJ/mol   reaction energy -9 ± 2 kJ/mol

CS[C@:1]12C[O:2][C@H:3]1[O:4]2 → CS[C:1]1([CH:3]=[O:4])C[O:2]1 (rearrangement): broken C1–O4, O2–C3; formed C1–O2; barrier 132 ± 2 kJ/mol   reaction energy -83 ± 2 kJ/mol

C[S:1][C@:2]12[CH2:3][O:4][C@H:5]1[O:6]2 → C[S:1][CH2:3][C:2]([CH:5]=[O:4])=[O:6] (rearrangement): broken S1–C2, C3–O4, C5–O6; formed S1–C3; barrier 168 ± 2 kJ/mol   reaction energy -186 ± 2 kJ/mol

CC(C)O[NH:4][CH2:3][C:2](C)(N)C#[CH:1] → CC(C)O[N:4]=[CH2:3].C[C:2](N)=C=[CH2:1] (fragmentation): broken C2–C3, N4–H5; formed C1–H5; barrier 185 ± 3 kJ/mol   reaction energy 41 ± 3 kJ/mol

C#CC(C)(N)CN[O:1][CH:2](C)[CH3:3] → C#CC(C)(N)CN[OH:1].C[CH:2]=[CH2:3] (loss of propene): broken O1–C2, C3–H4; formed O1–H4; barrier 295 ± 3 kJ/mol   reaction energy 82 ± 3 kJ/mol

CC(C)ONCC(C)([C:2]#[CH:1])[NH2:3] → CC(C)ONCC1(C)[C:2](=[CH2:1])[NH:3]1 (rearrangement): broken N3–H4; formed C1–H4, C2–N3; barrier 369 ± 3 kJ/mol   reaction energy 14 ± 3 kJ/mol

C(=[NH:1])[C@H:2]1CN[C@H:3]1[OH:4] → C(/[NH2:1])=[CH:2]\CN[CH:3]=[O:4] (rearrangement): broken C2–C3, O4–H5; formed N1–H5; barrier 168 ± 2 kJ/mol   reaction energy -102 ± 2 kJ/mol

N=C[C@H]1C[NH:1][C@H:2]1[OH:3] → N=CC(C[NH2:1])[CH:2]=[O:3] (rearrangement): broken N1–C2, O3–H4; formed N1–H4; barrier 174 ± 2 kJ/mol   reaction energy -40 ± 2 kJ/mol

N=C[C@H:1]1[CH2:2][NH:3][C@H:4]1O → N=C/[CH:1]=[CH:4]/O.[CH2:2]=[NH:3] (retro-[2+2] cycloaddition): broken C1–C2, N3–C4; barrier 218 ± 9 kJ/mol   reaction energy 63 ± 2 kJ/mol

N=C[C@@H:1]1[C@H](O)N[CH2:2]1 → [NH-]/C=[CH:1]/C(O)[NH+]=[CH2:2] (ring opening): broken C1–C2; barrier 234 ± 9 kJ/mol   reaction energy 189 ± 9 kJ/mol